Computed reactions and their energies (gas phase, no zero-point energy; reactants and products apart; closed-shell steps only; machine-learned potential)

Start: FC1=C[C@@]12C[C@]2(F)Cl
  C=C(F)C1(Cl)C=C1F   reaction energy -85 ± 2 kJ/mol
  C=C(Cl)C1(F)C=C1F   reaction energy -94 ± 2 kJ/mol
  FC=C=C1CC1(F)Cl   reaction energy -71 ± 2 kJ/mol
  FC1=C[C@@]2(Cl)C[C@@]12F   reaction energy -97 ± 2 kJ/mol

* * *

Start: C=C/N=C(/Cl)[C@@H](N)[C@H](C)O
  C/C=N\C(Cl)=C(\N)C(C)O   reaction energy -30 ± 3 kJ/mol  ([1,5] hydrogen shift)
  C[C@@H]1N=C(Cl)[C@H]([C@H](C)O)N1   reaction energy -72 ± 3 kJ/mol

* * *

Start: C[C@@]1(C(=O)CS)C[C@@H]1ON
  C[C@@]1([C@@]2(O)CS2)C[C@@H]1ON   reaction energy 30 ± 3 kJ/mol
  CC(C=O)(CN)C(=O)CS   reaction energy -216 ± 3 kJ/mol
  CC1(C(=O)CS)CC1=O.N   reaction energy -84 ± 3 kJ/mol  (loss of ammonia)

* * *

Start: CC#CSCN.C[C@@H]1[C@H]2CP12
  C[C@H]([C]SCN)[C@H]1[C@@H]2[C@@H](C)P12   reaction energy 36 ± 3 kJ/mol  (addition)

* * *

Start: CCCC(=O)C1=CCC1OC
  C=C/C(=C/OC)C(=O)CCC   reaction energy -33 ± 2 kJ/mol  (ring opening)

* * *

Start: CC1(C)BCCC1
  BCCCC(=C)C   reaction energy 69 ± 2 kJ/mol
  BC(C)(C)CC=C   reaction energy 113 ± 2 kJ/mol
  BCCC=C(C)C   reaction energy 96 ± 2 kJ/mol
  C=CCCCBC   reaction energy 51 ± 2 kJ/mol
  C=CC(C)(C)BC   reaction energy 56 ± 2 kJ/mol

* * *

Start: C=C(C)CN(C)C#N
  C=C(C)CN=C=NC   reaction energy 28 ± 2 kJ/mol  ([3,3] sigmatropic shift)
  C=C(C)C.C=NC#N   reaction energy 78 ± 2 kJ/mol
  CN=C=NC1(C)CC1   reaction energy 49 ± 2 kJ/mol
  C=C1CC(=N)N(C)C1   reaction energy -55 ± 2 kJ/mol

* * *

Start: N=C1CC=C(O)SC1S
  N=C(C=S)CCC(O)=S   reaction energy 10 ± 3 kJ/mol
  N=C(C=S)C/C=C(/O)S   reaction energy 72 ± 3 kJ/mol
  N=C(CC=C=O)C(S)S   reaction energy 59 ± 3 kJ/mol
  N=C1CCC(=O)SC1S   reaction energy -62 ± 3 kJ/mol  ([1,3] hydrogen shift)
  OC(=S)C1C/C(=C/S)N1   reaction energy 53 ± 3 kJ/mol  ([3,3] sigmatropic shift)
  N[C@@]12C[C@@H]1C(=O)S[C@H]2S   reaction energy -31 ± 3 kJ/mol

* * *

Start: C1CN2COC1CO2
  OCC1CCN=CO1   reaction energy -164 ± 2 kJ/mol
  OCN1CC=CCO1   reaction energy 12 ± 2 kJ/mol
  OCN1CCC=CO1   reaction energy 1 ± 2 kJ/mol

* * *

Start: CC(=O)C(F)CN
  C/C(O)=C\F.C=N   reaction energy 164 ± 2 kJ/mol
  C/C(O)=C(\F)CN   reaction energy 40 ± 2 kJ/mol
  C[C@@]1(O)NC[C@@H]1F   reaction energy 62 ± 2 kJ/mol
  CC(=O)/C=C\N.F   reaction energy -9 ± 2 kJ/mol  (loss of hydrogen fluoride)
  CC(=O)/C=C/N.F   reaction energy 12 ± 2 kJ/mol  (loss of hydrogen fluoride)
  C=C(O)C(F)CN   reaction energy 43 ± 2 kJ/mol  ([1,3] hydrogen shift)
  C.NCC(F)=C=O   reaction energy 170 ± 2 kJ/mol  (loss of methane)
  C=N.CC(=O)CF   reaction energy 110 ± 2 kJ/mol

* * *

Start: C=C=CC(C)(N)ON
  C=C/C=C(/C)N.N=O   reaction energy 50 ± 9 kJ/mol
  C=C=CC(C)=N.NO   reaction energy 57 ± 2 kJ/mol
  C#CC.CC(=N)ON   reaction energy 47 ± 2 kJ/mol
  C#CC.C=C(N)ON   reaction energy 104 ± 2 kJ/mol

* * *

Start: CCC1CNOCN1
  C=[NH+]C(CC)CN[O-]   reaction energy 191 ± 3 kJ/mol  (ring opening)
  CCC(CN)NC=O   reaction energy -198 ± 2 kJ/mol
  C=NC(CC)CNO   reaction energy 52 ± 2 kJ/mol